Computed reactions and barriers (gas phase, electronic energies; reactants and products apart; ±0.4 kcal/mol)

COC(=O)/[CH:2]=[CH:1]/C.[O+](=[CH2:3])[O-:4]>>COC(=O)[C@@H:2]1[C@@H:1](C)[O:4]O[CH2:3]1
formed C1–O4, C2–C3
Ea = -2.3 kcal/mol   reaction energy -64.2 kcal/mol

COC(=O)/[CH:2]=[CH:1]/C.[O+](=[CH2:3])[O-:4]>>COC(=O)[C@H:2]1[C@H:1](C)[CH2:3]O[O:4]1
formed C1–C3, C2–O4
Ea = -1.2 kcal/mol   reaction energy -60.2 kcal/mol

C/C=C/[C:1](OC)=[O:2].[O+](=[CH2:3])[O-:4]>>C/C=C/[C:1]1(OC)[O:2][CH2:3]O[O:4]1
formed C1–O4, O2–C3
Ea = 0.0 kcal/mol   reaction energy -36.5 kcal/mol

C=[O+:3][O-:4].COC(=O)/[CH:2]=[CH:1]/C>>C=[O:3].COC(=O)[C@@H:2]1[C@@H:1](C)[O:4]1
broken O3–O4; formed C1–O4, C2–O4
Ea = 8.5 kcal/mol   reaction energy -76.5 kcal/mol

C/C=C/C(=O)[O:1]C.C=[O+:2][O-:3]>>C/C=C/C(=O)[O+:1](C)[O-:3].C=[O:2]
broken O2–O3; formed O1–O3
Ea = 22.1 kcal/mol   reaction energy 17.1 kcal/mol

COC(=O)/C=C/[CH3:1].[O+](=[CH2:2])[O-:3]>>COC(=O)/C=C/[CH2:1][CH2:2]O[OH:3]
broken C1–H4; formed C1–C2, H4–O3
Ea = 23.6 kcal/mol   reaction energy -50.9 kcal/mol